Reactions found by calculation (gas phase, no zero-point energy; reactants and products apart; closed-shell steps only; machine-learned potential)

reactant: C=[C:1]=C[P:2]1C[C:3]1=O
product: C=[C:1]1C=[P:2]C[C:3]1=O
bonds: broken P2–C3; formed C1–C3
barrier: 84 ± 2 kJ/mol
reaction energy: -209 ± 2 kJ/mol

reactant: O=C1[P:3]([CH:2]=C=[CH2:1])[CH2:4]1
product: C([CH3:1])#[CH:2].O=C1[P:3]=[CH:4]1
bonds: broken C2–P3, C4–H5; formed C1–H5
barrier: 139 ± 2 kJ/mol
reaction energy: +89 ± 2 kJ/mol

reactant: C=C=[CH:1][P:2]1C(=O)[CH2:3]1
product: C=C=[C:1]=[P:2]C(=O)[CH3:3]
bonds: broken C1–H4, P2–C3; formed C3–H4
barrier: 195 ± 9 kJ/mol
reaction energy: -39 ± 2 kJ/mol

reactant: C(=[CH2:1])=[CH:2][P:3]1CC1=[O:4]
product: C([CH2:1][O:4]C1=[P:3]C1)#[CH:2]
bonds: broken C2–P3; formed C1–O4
barrier: 197 ± 2 kJ/mol
reaction energy: +92 ± 2 kJ/mol

reactant: C(=[CH2:1])=[CH:2]P1C[C:3]1=[O:4]
product: C(#[CH:1])[C@H:2]1P2C[C@:3]21[OH:4]
bonds: broken C1–H5; formed C2–C3, O4–H5
barrier: 223 ± 2 kJ/mol
reaction energy: +22 ± 2 kJ/mol

reactant: CC(=C=N)C1=[C:1]=[CH:2]C[CH2:3]C1
product: CC(=C=N)C1=[CH:1][C@H:2]2C[C@H:3]2C1
bonds: broken C3–H4; formed C1–H4, C2–C3
barrier: 379 ± 9 kJ/mol
reaction energy: -119 ± 3 kJ/mol

reactant: CC(=C=N)[C:1]1=[C:2]=CC[CH2:3]C1
product: CC(=C=N)[C@@:1]12C[C@@H:3]1CC=[CH:2]2
bonds: broken C3–H4; formed C1–C3, C2–H4
barrier: 385 ± 9 kJ/mol
reaction energy: -103 ± 3 kJ/mol

reactant: CC[C@@H:1]1[C@@H]2S[C@@H]21.C[C@@]1(N)[O:2][C@H:3]1N
product: CC[C@:1]1([C@@H:3](N)[C@](C)(N)[OH:2])[C@@H]2S[C@@H]21
bonds: broken C1–H4, O2–C3; formed C1–C3, H4–O2
barrier: 194 ± 4 kJ/mol
reaction energy: -96 ± 4 kJ/mol

reactant: F[C:1]1(N=S)C=C[CH2:2]1
product: F/[C:1](=C/C=[CH2:2])N=S
bonds: broken C1–C2
barrier: 103 ± 9 kJ/mol
reaction energy: -65 ± 9 kJ/mol

reactant: F[C:1]1(N=[S:2])C=C[CH2:3]1
product: F[C:1]1=N[S:2][CH2:3]C=C1
bonds: broken C1–C3; formed S2–C3
barrier: 131 ± 9 kJ/mol
reaction energy: -211 ± 9 kJ/mol

reactant: FC1([N:1]=[S:2])[CH:3]=C[CH2:4]1
product: F[C@]12[N:1]([SH:2])[C@H:3]1C=[CH:4]2
bonds: broken C4–H5; formed N1–C3, S2–H5
barrier: 180 ± 9 kJ/mol
reaction energy: +88 ± 9 kJ/mol